Computed reactions, easiest found (gas phase, electronic energies; relative to separate molecules; products apart, ions in contact; closed-shell steps only)

[O-]CC(Br)c1cccs1

| product | barrier (kcal/mol) | reaction energy (kcal/mol) |
|---|---|---|
| OCC(Br)c1[c-]ccs1 | 12 ± 1 | 9 ± 1 |
| O=CCc1cccs1.[Br-] | 16 ± 1 | -49 ± 1 |
| OC[C-](Br)c1cccs1 | 30 ± 1 | 5 ± 1 |
| C=O.[S-]/C=C\C=C=CBr | 37 ± 1 | 32 ± 1 |
| O/C=C/c1cccs1.[Br-] | 60 ± 1 | -49 ± 1 |

C[C@@H]1O[C@H](C(=O)C=O)O1

| product | barrier (kcal/mol) | reaction energy (kcal/mol) |
|---|---|---|
| CC=O.O=CC(=O)C=O | 39 ± 1 | 1 ± 1 |

CCOC(=O)C(C)(Cl)CO

| product | barrier (kcal/mol) | reaction energy (kcal/mol) |
|---|---|---|
| C=O.CCO/C(O)=C(/C)Cl | 51 ± 1 | 50 ± 1 |
| C=O.CCO/C(O)=C(\C)Cl | 53 ± 1 | 47 ± 1 |
| C=C.CC(Cl)(CO)C(=O)O | 54 ± 1 | 19 ± 1 |
| CCO[C@]1(O)OC[C@@]1(C)Cl | 55 ± 1 | 23 ± 1 |
| C=C(CO)C(=O)OCC.Cl | 57 ± 1 | 18 ± 1 |
| CCO[C@]1(O)OC[C@]1(C)Cl | 58 ± 1 | 25 ± 1 |
| CC1(Cl)COC1=O.CCO | 61 ± 1 | 28 ± 1 |
| C=O.CCOC(=O)C(C)Cl | 99 ± 1 | 23 ± 1 |

CS[C@H](C)[C@@H]1CCO1

| product | barrier (kcal/mol) | reaction energy (kcal/mol) |
|---|---|---|
| CS/C(C)=C\CCO | 64 ± 1 | -10 ± 1 |
| C=C.CSC(C)C=O | 67 ± 1 | 6 ± 1 |
| C=CC(C)SC.C=O | 69 ± 1 | 12 ± 1 |
| C=CC1CCO1.CS | 74 ± 1 | 26 ± 1 |

C1=NC2=C(C1)C2.C=C1NC1C=O

| product | barrier (kcal/mol) | reaction energy (kcal/mol) |
|---|---|---|
| C=C1N[C@H]1C(=O)[C@@H]1C[C@H]2CC2=N1 | 38 ± 1 | -43 ± 1 |

CC(N(C)S)P(C)CCO

| product | barrier (kcal/mol) | reaction energy (kcal/mol) |
|---|---|---|
| C=CP(C)C(C)N(C)S.O | 64 ± 1 | 15 ± 1 |
| C=O.CC(N(C)S)P(C)C | 97 ± 1 | 19 ± 1 |

CC/C(C)=C(/C)OCOC

| product | barrier (kcal/mol) | reaction energy (kcal/mol) |
|---|---|---|
| C=C(C)C(C)(C)OCOC | 75 ± 2 | -4 ± 1 |
| C/C=C(\C)CC.COC=O | 89 ± 1 | -15 ± 1 |

O=C(S)C(=O)Cl.S=C1COCS1

| product | barrier (kcal/mol) | reaction energy (kcal/mol) |
|---|---|---|
| O=C(Cl)C(=S)OC1(S)COCS1 | 18 ± 1 | 4 ± 1 |